[1,4] hydrogen shift, calculated barrier (gas phase, electronic energies; closed-shell steps only; machine-learned potential)

(barrier; kcal/mol)
CC(C)=N/N=C(/Br)C#N → C=C(C)/N=[NH+]/[C-](Br)C#N: 41.8 ± 0.6
O=Nc1cscc1O → O=[NH+]c1cscc1[O-]: 28.9 ± 0.7
CC(O)C1=C(P)COCN1C → C[C@@H]([O-])C1=[N+](C)COC[C@@H]1P: 46.1 ± 0.8
C=C(CC)C(N)=C=N → CC/C(C)=C(/[NH-])C#[NH+]: 58.4 ± 0.6
CC(C)C(=O)C(=O)NN → CC(C)/C(O)=C(\[O-])N=[NH2+]: 33.4 ± 0.6
C=C(C)N1CP1 → CC(C)=[N+]1C[P-]1: 52.4 ± 2.0
O=C=C(S)C1CCC1 → [OH+]=C=C([S-])C1CCC1: 57.7 ± 2.1
C=C(C=O)C(C)(C=S)CN → C=C(C#[O+])C(C)(CN)C[S-]: 48.8 ± 2.1
CC(C#CN)NO → CC(C=C=[NH2+])N[O-]: 40.4 ± 0.6
C=C([O-])OC → C=C(O)O[CH2-]: 57.8 ± 0.2
OCC1C/C1=C1\C=CC=[S+]1 → [OH2+]CC1C=C1c1cccs1: 29.1 ± 0.7
CN(C[SiH2]CO)C(=O)C[SiH3] → C[NH+](C[SiH2]CO)C(=O)C[SiH2-]: 62.7 ± 0.7